Isomers by computed energy, kJ/mol (electronic energies, gas phase; best shapes found; ±1.8 kJ/mol)

isomer,energy
CN1COC[SiH2]1,0
C=N[SiH2]COC,54
COCN1C[SiH2]1,125
C=[NH+][SiH-]COC,181